Computed reactions and their energies (electronic energies, gas phase; reactants and products apart; closed-shell steps only; machine-learned potential, ±0.03 eV)

**C=NC/C(=C/O)CC**

| product | reaction energy (eV) |
|---|---|
| C/C=C1\CNCC1O | -0.51 |
| C=NCC(C=O)CC | -0.32 |
| C.C=NCC(=C)C=O | +0.41 |
| CCC1(C=O)CN1C | +0.19 |

**Cc1cc(C)on1.ClC1=CCNN1**

| product | reaction energy (eV) |
|---|---|
| CC1=NO[C@@](C)([C@H]2CNN=C2Cl)C1 | -0.85 |
| Cc1cc(C)on1.ClC1=CC[NH2+][N-]1 | +1.13 |
| C.Cc1cc(N2CC=C(Cl)N2)no1 | -0.01 |

**CNC(S)CCl.COC(=O)SC**

| product | reaction energy (eV) |
|---|---|
| COC(=O)N(C)C(S)CCl.CS | -0.17 |